Lowest calculated barriers found (gas phase, electronic energies; products apart; closed-shell steps only; ±2 kJ/mol)

product, barrier, reaction energy (kJ/mol)

From CC1(Br)N=NON1
C/C(Br)=[NH+]/[O-].N#N	8	-179
Br.Cc1nnon1	77	-59

* * *

From C=C=N/C(Br)=C/CC
C#C/N=C(/Br)CCC	231	20
CC#N.CCC#CBr	231	35
C=C/N=C(/Br)C1CC1	280	-19
C=C/N=C(\Br)C1CC1	342	-43